Lowest calculated barriers found (gas phase, no zero-point energy; reactants and products apart; closed-shell steps only; from a machine-learned potential)

product, barrier, reaction energy (eV)

**O=C1[BH2-][O+]=C(Br)C1**
O=C1BOC(Br)C1	1.36 ± 0.02	-1.24 ± 0.02  (hydrogen shift)
O=C(Br)CC1BO1	2.22 ± 0.02	-0.43 ± 0.02
OC1=CC(Br)=[O+][BH2-]1	2.39 ± 0.02	-0.66 ± 0.02  ([1,3] hydrogen shift)
Br.[O+]#C/C=C1\[BH2-]O1	2.39 ± 0.02	1.24 ± 0.02  (loss of hydrogen bromide)
O=C1[BH2-][OH+]C(Br)=C1	3.41 ± 0.02	0.75 ± 0.02
OC1=[BH-][O+]=C(Br)C1	3.79 ± 0.09	0.74 ± 0.02  ([1,3] hydrogen shift)


**CC/C=C/C=N.CPSC(C)C**
CCCC(C=N)P(C)SC(C)C	1.50 ± 0.09	-1.05 ± 0.04  (addition)
CCC(CC=N)P(C)SC(C)C	2.78 ± 0.04	-0.99 ± 0.04  (addition)


**CC(C)CN=C=O.[SiH4]**
CC(C)CN([SiH3])C=O	1.40 ± 0.03	-1.41 ± 0.02  (addition)
CC(C)C/N=C\O[SiH3]	1.83 ± 0.03	-1.09 ± 0.02  (addition)
CC(C)C/N=C(/O)[SiH3]	3.08 ± 0.03	-0.24 ± 0.02  (addition)
CC(C)C.O=C=N[SiH3]	3.51 ± 0.02	-1.52 ± 0.02


**C#C[C@H]1[C@H](O)N1C**
C=C=CC(O)N=C	1.47 ± 0.02	-0.62 ± 0.02
C#CC(C=O)NC	1.79 ± 0.02	-0.57 ± 0.02
C#C[CH-]/[N+](C)=C\O	1.87 ± 0.02	0.54 ± 0.02  (ring opening)
C#CCN(C)C=O	3.20 ± 0.02	-1.34 ± 0.02
C=C=CN(C)[C]O	3.31 ± 0.02	0.13 ± 0.02


**C=C[SiH](C)S.O=C1OO1**
C[Si@H](S)[C@H]1CO1.O=C=O	-0.03 ± 0.03	-3.49 ± 0.03


**CC[C@H](C)C(=O)[C@H](N)CC**
C=C.CCC(C)/C(O)=C\N	2.68 ± 0.03	1.75 ± 0.03  (loss of ethylene)
CC[C@H](C)[C@@]1(O)N[C@@H]1CC	2.84 ± 0.03	0.83 ± 0.03
C/C=C(/O)C(N)CC.C=C	2.90 ± 0.03	1.57 ± 0.03  (loss of ethylene)
CC.CCC(C)C(=O)C=N	4.70 ± 0.03	0.88 ± 0.03  (loss of ethane)


**CO/C(NN)=C(\C)F**
CC(C)(F)C(=O)NN	2.27 ± 0.09	-2.01 ± 0.02  ([1,3] shift of a group)
CC(F)=C=NN.CO	2.88 ± 0.02	1.11 ± 0.02  (loss of methanol)
C=C=C(NN)OC.F	3.09 ± 0.02	1.08 ± 0.02  (loss of hydrogen fluoride)


**Cl.O=C=NCC1CO1**
O=C(Cl)NCC1CO1	0.94 ± 0.02	-0.68 ± 0.02  (addition)
O/C(Cl)=N/CC1CO1	1.23 ± 0.02	0.13 ± 0.02  (addition)
O=C=NCC(Cl)CO	1.51 ± 0.02	-1.33 ± 0.02
O=C=NCC(O)CCl	1.58 ± 0.02	-1.40 ± 0.02